Isomers, calculated energies in kcal/mol (gas phase, no zero-point energy; best shapes found; from a machine-learned potential)

CSNC(=S)C(F)(F)Br < FC(F)(Br)C1(CS)NS1 < FC(F)(Br)C1(S)CSN1 < FC(F)(Br)C1([S-])CS[NH2+]1
0.0, 15.0 ± 0.7, 15.7 ± 0.7, 30.0 ± 0.7

CC1C[SiH2]OC1(C)C < CC(C)=C(C)C[SiH2]O < C=C(C)C(C)C[SiH2]O < C=C(C)O[SiH2]CCC < C=CC(C)(C)O[SiH2]C < CC(C)C(C)C[SiH]=O
0.0, 7.2 ± 0.6, 9.8 ± 0.6, 16.2 ± 0.6, 16.4 ± 0.6, 20.6 ± 0.6

O=C(O)CC(=S)Cc1ccc(F)cc1 < O=C(O)C/C(S)=C\c1ccc(F)cc1 < O=C(O)/C=C1\C[C@@H]2C=CC(F)=C[C@H]2S1 < O=C1CC(=S)C[C@@H]2C=CC(F)=C[C@H]2O1
0.0, 1.5 ± 1.0, 16.9 ± 1.0, 33.1 ± 1.0

C[C@@H]1CN(N)[C@@](C)(F)O1 < C[C@@H]1C[C@](F)(N(C)N)O1 < C=COC(C)(F)N(C)N
0.0, 20.2 ± 0.6, 24.4 ± 0.6

C[C@]1(Br)CCS[C@@]1(O)S < C[C@@]1(O)CCS[C@@]1(S)Br < CC(=O)CCSC(S)Br < CC(O)(CCS)C(=S)Br
0.0, 2.0 ± 0.6, 11.0 ± 0.6, 16.2 ± 0.6

CO/C=C(/S)C(N)=O < COCC(=S)C(N)=O < CO/C=C(/[S-])C(=[NH2+])O < COCC(=S)C(=N)O < COCC1(S)NC1=O < COCC1(S)OC1=N
0.0, 4.8 ± 0.6, 16.5 ± 0.6, 18.0 ± 0.6, 39.0 ± 0.6, 42.3 ± 0.6

C/C(=N\N)C(C)C < CC(C)=C(C)NN < C/C(=[NH+]\[NH-])C(C)C
0.0, 12.5 ± 0.5, 22.6 ± 0.5

CC(=O)C1(C)CCOC1 < C=CC(C)(CO)C(C)=O < C=C[C@@]1(C)CO[C@@]1(C)O
0.0, 7.8 ± 0.4, 21.6 ± 0.4

CC(C)C1NC(=O)OP1 < C[C@@H]1CC(=O)N[C@H]1PO < C[C@@H]1CC(=O)OP[C@@H]1N < C[C@@H]1CC(O)=N[C@H]1PO < C[C@@H]1C[C@]2(O)N[C@H]1PO2
0.0, 1.9 ± 0.6, 11.0 ± 0.6, 13.0 ± 0.6, 18.6 ± 0.6

CN(C)C(=S)CP(C)C < C/N=C(\CP(C)C)SC < C[NH+](C)C1([S-])CP(C)C1
0.0, 5.6 ± 0.6, 36.2 ± 0.6